Isomers, calculated energies in kcal/mol (electronic energies, gas phase; best shapes found)

ClC1=NOSN1  0.0
O=N/C(Cl)=N\S  9.5 ± 2.0
O/N=C(/Cl)N=S  12.3 ± 2.0

---

C[C@H]1[C@H](O)[C@@H](C)O[C@H]1O  0.0
C[C@@H](O)[C@@H](O)[C@H](C)C=O  7.6 ± 0.4
CCO[C@@H](O)[C@@H](C)C=O  9.0 ± 0.4
CC[C@H](O)O[C@H](C)C=O  9.9 ± 0.4

---

C=C1C=CC=C[SiH]1S  0.0
S[SiH]1C=CCC2=C1C2  36.8 ± 0.6
C1C[C@H]2S[Si@H]2C2=C1C2  50.6 ± 0.6
C=CCC1=C([SiH]=S)C1  52.4 ± 0.6
S=[SiH]/C=C\CC1=CC1  56.4 ± 0.6

---

N=C/C(Cl)=C/F  0.0
FC1NC=C1Cl  17.1 ± 0.4
F[C@H]1N2C[C@]12Cl  31.5 ± 0.4

---

C=C1CCON=C1N=S  0.0
C=C1CCON2S3=NC123  2.4 ± 2.1
C=CC(=C)/C(N=S)=N\O  11.8 ± 2.1

---

C[N+](C)=C=CC(C)(C)C  0.0
C#C[N+](C)(C)CC(C)C  28.7 ± 0.6
[CH2+]C(C)(C)C[C]N(C)C  64.2 ± 2.1

---

COC1=NCCC1[SiH3]  0.0
COC1=C([SiH3])CCN1  12.9 ± 0.6
C/C=N\C(=C/[SiH3])OC  22.0 ± 0.6
C=N/C(OC)=C(\C)[SiH3]  29.7 ± 0.6
CO/C=N/CCC=[SiH2]  40.7 ± 0.6

---

Cc1cc(C=O)on1  0.0
C/C(C#CC=O)=N\O  46.7 ± 0.6
CC(C#CC=O)N=O  66.2 ± 0.6
CC(=C=C=CO)N=O  71.0 ± 0.6

---

S=C1CCO1  0.0
OCC=C=S  9.2 ± 0.3
SC1=CCO1  21.8 ± 0.3

---

N/N=C1/CC(F)=CO1  0.0
N/N=C\C=C(\F)C=O  4.0 ± 0.6
N=N[C]C/C(F)=C\O  37.3 ± 0.6